Isomers, calculated energies in eV (gas phase, electronic energies; best shapes found; ±0.02 eV)

NC/C=C(\O)C=O < N[C@H]1C[C@]1(O)C=O < NCCC(O)=C=O < NC1CC(O)=C1O
0.00, 0.48, 0.69, 0.74

---

C=C(C)C(=O)C/C=C\O < C=C(C)/C(O)=C/CC=O < C=C(C)C(O)/C=C\C=O < C=C(C)C1C=CCOO1 < C[C@H]1C[C@@H]2C=COO[C@H]12 < CC1(C)[C@H]2C=COO[C@H]21
0.00, 0.09, 0.44, 2.79, 2.81, 3.05

---

C=N/C=C(/CC)N=O < CCC1=CC=NON1 < CCC1=NON2CC12 < CC/C(N=O)=C1\CN1 < CCC(N=O)C1=NC1 < CC[C@H](N=O)[C@@H]1C=N1
0.00, 0.17, 0.46, 0.74, 0.86, 0.91

---

CC(C1=CON1)/C(F)=N/O < CC(=C=CON)/C(F)=N/O < CC1=C(CON)C1(F)N=O
0.00, 0.19, 1.34